Retro-[4+2] cycloaddition, calculated reaction energy and barrier (gas phase, no zero-point energy; products apart)

reaction energy, barrier in kJ/mol
C1=C2NOCC1OCO2 | C=O.O=C1C=CCON1 | -192 ± 3 | 20 ± 3
CN1O[C@H]2N=C[C@@H]1N2 | CN=O.c1c[nH]cn1 | -15 ± 2 | 70 ± 2
CCC1=C=C(C)OCO1 | C=O.CC#CC(=O)CC | -34 ± 2 | 113 ± 2
CC1=C(Cl)OC(C)OC1 | C=C(C)C(=O)Cl.CC=O | +21 ± 3 | 127 ± 3
CC1=C=C(N)CNN1 | C=N.CC(=N)C#CN | -3 ± 3 | 151 ± 3
CCC1CCC=CO1 | C=CC=O.C=CCC | +130 ± 1 | 230 ± 1